Easiest reactions found, calculated (gas phase, no zero-point energy; relative to separate molecules; products apart, ions in contact; machine-learned potential)

# N=NC1CSCC(=S)S1

| product | barrier (eV) | reaction energy (eV) |
|---|---|---|
| N#N.S=C1CSC[CH-][SH+]1 | 1.24 ± 0.03 | 0.25 ± 0.03 |
| C1=C2SNNC(CS1)S2 | 1.78 ± 0.03 | 0.65 ± 0.03 |
| N#[N+][CH-]CSCC(=S)S | 2.15 ± 0.03 | 0.37 ± 0.03 |
| C=C(S)SC(C=S)N=N | 2.22 ± 0.03 | 1.15 ± 0.03 |

# OC/N=N\C#CCF

| product | barrier (eV) | reaction energy (eV) |
|---|---|---|
| O/C=N/N=C=CCF | 1.67 ± 0.02 | -1.41 ± 0.02 |
| FC/C=C1\N=NCO1 | 2.03 ± 0.02 | -2.00 ± 0.02 |

# CCC#C/C(CC)=N\CO

| product | barrier (eV) | reaction energy (eV) |
|---|---|---|
| CCC=C=C(CC)/N=C/O | 1.77 ± 0.03 | -0.34 ± 0.03 |
| C=O.CCC#CC(=N)CC | 1.96 ± 0.03 | 0.77 ± 0.03 |

# C#CC(N)(O)O.C=CC=C=CC

| product | barrier (eV) | reaction energy (eV) |
|---|---|---|
| CC=C=C=CC/C=C/C(N)(O)O | 1.71 ± 0.04 | -1.36 ± 0.04 |
| C#CC(N)(O)OC(/C=C\C)=C/C | 2.13 ± 0.04 | -1.06 ± 0.04 |

# CC1=C(NP)C1.O=C1NNN1

| product | barrier (eV) | reaction energy (eV) |
|---|---|---|
| C[C@H]1C[C@]1(NP)OC1=NNN1 | 0.80 ± 0.04 | -0.92 ± 0.03 |
| CC1(C2(O)NNN2)C=C1NP | 1.50 ± 0.03 | 0.18 ± 0.03 |
| CC1=C(N(P)C(=O)NNN)C1 | 1.93 ± 0.03 | -1.25 ± 0.03 |
| C[C@]1(N2NNC2=O)C[C@@H]1NP | 2.29 ± 0.03 | -1.85 ± 0.03 |
| CC1=C(NPC2(O)NNN2)C1 | 2.35 ± 0.03 | 0.14 ± 0.03 |

# CSC([O-])(F)CBr

| product | barrier (eV) | reaction energy (eV) |
|---|---|---|
| CSCC(=O)F.[Br-] | 0.11 ± 0.02 | -1.23 ± 0.03 |
| CS/C([O-])=C/Br.F | 0.47 ± 0.02 | -0.02 ± 0.02 |
| CSC(O)(F)[CH-]Br | 2.18 ± 0.02 | 1.65 ± 0.02 |
| COC(F)([S-])CBr | 2.75 ± 0.02 | 0.19 ± 0.02 |

# C[C@H](N)[C@@H]1C=CN1C

| product | barrier (eV) | reaction energy (eV) |
|---|---|---|
| C/N=C/C=C/C(C)N | 1.22 ± 0.02 | -0.81 ± 0.02 |
| C/N=C/C=C\C(C)N | 1.39 ± 0.03 | -0.69 ± 0.02 |
| C/N=C\C=C/C(C)N | 2.00 ± 0.03 | -0.60 ± 0.02 |
| C[C@@H]1N[C@H]2C[C@@H]1N2C | 2.46 ± 0.03 | -0.11 ± 0.02 |
| CC([NH3+])C1=C[CH-]N1C | 2.99 ± 0.02 | 2.81 ± 0.02 |
| C=CN.CN1C=CC1 | 3.01 ± 0.02 | 1.13 ± 0.02 |

# C=C1C(=S)SCC1CC

| product | barrier (eV) | reaction energy (eV) |
|---|---|---|
| C=C.CC1=CCSC1=S | 2.19 ± 0.09 | 0.84 ± 0.03 |
| SC1=C2CCCC2CS1 | 3.21 ± 0.03 | -0.14 ± 0.03 |
| C=C(C=S)C(C=S)CC | 3.39 ± 0.09 | 1.24 ± 0.03 |
| CCC(C=S)C(C)=C=S | 3.69 ± 0.09 | 1.29 ± 0.03 |
| S=C1SC[C@H]2CCC[C@H]12 | 4.04 ± 0.03 | -0.34 ± 0.03 |
| C=C=C(S)S/C=C/CC | 4.16 ± 0.09 | 2.01 ± 0.03 |

# C=C1CCC(C(C)=S)=C1O

| product | barrier (eV) | reaction energy (eV) |
|---|---|---|
| C=C1CC/C(=C(\C)S)C1=O | 0.29 ± 0.03 | 0.16 ± 0.03 |
| C.C=C1CCC(=C=S)C1=O | 3.04 ± 0.03 | 1.22 ± 0.03 |
| CC(=S)C1=CCC(C)=C1O | 3.43 ± 0.03 | 0.26 ± 0.03 |

# C=C/C=C(\CBr)NSC

| product | barrier (eV) | reaction energy (eV) |
|---|---|---|
| C=C(/C=C\CBr)NSC | 1.57 ± 0.03 | 0.09 ± 0.03 |
| CSNC1(CBr)C=CC1 | 1.75 ± 0.03 | 0.60 ± 0.03 |
| C=CC(Br)C(=C)NSC | 2.02 ± 0.09 | 0.17 ± 0.03 |
| C=CCC(=N)CBr.C=S | 2.03 ± 0.03 | 0.86 ± 0.03 |
| C=CC1C(CBr)N[S+]1[CH2-] | 3.00 ± 0.09 | 1.87 ± 0.03 |
| C/C=C\C(CBr)=N\SC | 3.04 ± 0.09 | -0.14 ± 0.03 |

# C=C=N/C(O)=C\Br

| product | barrier (eV) | reaction energy (eV) |
|---|---|---|
| CC#N.O=C=CBr | 1.31 ± 0.02 | -0.42 ± 0.02 |

# CN[C@]1(F)CC[C@@H]1CCl

| product | barrier (eV) | reaction energy (eV) |
|---|---|---|
| C/N=C1/CCC1CCl.F | 1.81 ± 0.03 | 0.63 ± 0.03 |
| C/N=C1\CCC1CCl.F | 1.83 ± 0.03 | 0.58 ± 0.03 |
| CNC1=C(CCl)CC1.F | 1.85 ± 0.03 | 0.79 ± 0.03 |